Calculated relative energies of isomers, eV (gas phase, no zero-point energy; best shapes found; machine-learned potential)

| isomer | energy |
|---|---|
| C=[N+]([O-])OB(O)O | 0.00 |
| O=[N+]([O-])CB(O)O | 0.28 ± 0.02 |
| O=NOCB(O)O | 0.54 ± 0.02 |
| O=[N+](O)C=[B-](O)O | 0.56 ± 0.02 |

---

| isomer | energy |
|---|---|
| O=C1CCN=C2COC12 | 0.00 |
| C=C=NCCC(=O)C=O | 0.05 ± 0.03 |
| OC1=CCN=C2COC12 | 0.27 ± 0.03 |
| O=C1CCNC2=COC12 | 0.43 ± 0.03 |
| C=C/N=C1/COC1C=O | 0.67 ± 0.03 |
| O=C1CCN2[C@H]3CO[C@]132 | 0.81 ± 0.03 |
| O/C1=C\OC=C=NCC1 | 1.49 ± 0.03 |
| [O-]C1=CC[NH+]=C2COC12 | 1.88 ± 0.03 |

---

| isomer | energy |
|---|---|
| COC(C)C(C)=N | 0.00 |
| COCCC(C)=N | 0.11 ± 0.02 |
| C=C(N)C(C)OC | 0.11 ± 0.02 |
| CO[C@H]1C[C@]1(C)N | 0.72 ± 0.02 |
| C=[O+][CH-]C(C)(C)N | 2.44 ± 0.02 |
| CO[C@H]1[CH-][C@]1(C)[NH3+] | 3.73 ± 0.02 |
| CO[C-]1CC1(C)[NH3+] | 3.79 ± 0.02 |

---

| isomer | energy |
|---|---|
| CO[C@H]1CC(Br)=C[C@@H](N)S1 | 0.00 |
| COC(=S)C/C(Br)=C\CN | 0.27 ± 0.03 |
| COC(S)C/C(Br)=C\C=N | 0.64 ± 0.03 |

---

| isomer | energy |
|---|---|
| O=CCSONS | 0.00 |
| SOC1CSON1 | 0.12 ± 0.02 |
| O=[SH]C1CSON1 | 0.39 ± 0.02 |

---

| isomer | energy |
|---|---|
| C/C=N/C(C)=C\OC | 0.00 |
| CC/C=N\C1(C)CO1 | 0.08 ± 0.02 |
| C=C/N=C(/C)COC | 0.17 ± 0.02 |

---

| isomer | energy |
|---|---|
| CC(=O)CCC(O)SN | 0.00 |
| C/C(O)=C\CC(O)SN | 0.51 ± 0.03 |
| C=C(O)CCC(O)SN | 0.62 ± 0.03 |

---

| isomer | energy |
|---|---|
| Fc1s[nH+][c-]c1CBr | 0.00 |
| C=C1[C]NSC1(F)Br | 0.54 ± 0.03 |
| N=C1C/C1=C(\F)SBr | 0.67 ± 0.03 |
| FC1(Br)SNC2=C1C2 | 1.68 ± 0.03 |

---

| isomer | energy |
|---|---|
| C1=COCO1 | 0.00 |
| O=CC1CO1 | 0.20 ± 0.01 |
| [C]1COCO1 | 1.54 ± 0.01 |
| C1=[O+][CH-]OC1 | 1.99 ± 0.09 |

---

| isomer | energy |
|---|---|
| N#C[C@H]1CC[C@@H](N)O1 | 0.00 |
| N=C1N[C@@H]2CC[C@H]1O2 | 0.16 ± 0.02 |
| N#C/C=C\CC(N)O | 0.26 ± 0.02 |
| N#CC(O)CCC=N | 0.40 ± 0.02 |
| N#CC(O)C/C=C\N | 0.47 ± 0.02 |
| C=CC(N)OC=C=N | 2.22 ± 0.02 |